Lowest calculated barriers found (gas phase, electronic energies; products apart; machine-learned potential)

reaction, barrier, reaction energy (kcal/mol)
CC1CN/C(=N\CS)C1 -> C=NC1=NCC(C)C1.S | 30.5 ± 0.6 | +23.0 ± 0.6
CC1CN/C(=N\CS)C1 -> CC1CN/C(=[NH+]\C[S-])C1 | 30.6 ± 0.6 | +8.2 ± 0.6
CC1CN/C(=N\CS)C1 -> CC1C=C(NCS)NC1 | 71.5 ± 0.6 | +14.4 ± 0.6
CC1CN/C(=N\CS)C1 -> C[C-]1C[NH2+]/C(=N\CS)C1 | 94.5 ± 0.6 | +85.5 ± 0.6
C=CC/C=C(/C)CC -> C/C=C(/C)[C@H]1C[C@H]1C | 44.6 ± 0.3 | +4.4 ± 0.3
C=CC/C=C(/C)CC -> C=C(CC)[C@H]1C[C@@H]1C | 66.2 ± 0.3 | +4.2 ± 0.3
C=CC/C=C(/C)CC -> C.C=C/C=C/C(=C)C | 81.3 ± 0.4 | +10.9 ± 0.3
C=CC/C=C(/C)CC -> CCC1(C)C=CCC1 | 101.6 ± 0.5 | -17.5 ± 0.3
C=C=C(C(=C)C=C)N(C)S -> C=CC1=C(N(C)S)C(=C)C1 | 31.0 ± 0.7 | -13.8 ± 0.7